Calculated reactions (electronic energies, gas phase; products apart; machine-learned potential, ±1.9 kJ/mol)

CC1OCCC([CH3:4])=[C:3]1C[C:2]#[CH:1] → C[C@H]1OCCC(=[CH2:4])[C@:3]12C[C:2]2=[CH2:1] (rearrangement): broken C4–H5; formed C1–H5, C2–C3; ΔE 18 kJ/mol, activation energy 213 kJ/mol

C#CCC1=C(C)[CH2:1][CH2:2][O:3][CH:4]1C → C#CC/C(C(C)=[CH2:1])=[CH:4]\C.[CH2:2]=[O:3] (retro-[4+2] cycloaddition): broken C1–C2, O3–C4; ΔE 133 kJ/mol, activation energy 218 kJ/mol

C#CCC1=C(C)[CH2:1][CH2:2][O:3]C1C → C#CC/C(=C(\C)[CH:1]=[CH2:2])C(C)[OH:3] (rearrangement): broken C1–H4, C2–O3; formed O3–H4; ΔE 48 kJ/mol, activation energy 311 kJ/mol

C#[C:1][CH2:2]C1=C(C)[CH2:3]COC1C → C#[CH:1].CC1=[CH:3]COC(C)C1=[CH2:2] (loss of acetylene): broken C1–C2, C3–H4; formed C1–H4; ΔE 98 kJ/mol, activation energy 363 kJ/mol